Isomers by computed energy, kJ/mol (gas phase, no zero-point energy; best shapes found)

| isomer | energy |
|---|---|
| C/N=C(\OC)C1BS1 | 0 |
| COC12[BH-](C1=[SH+])N2C | 29 ± 2 |
| C/N=C(\OC)C1=[S+][BH2-]1 | 101 ± 2 |

| isomer | energy |
|---|---|
| Nc1ccc(CC(=O)SC[N+](=O)[O-])cc1 | 0 |
| Nc1ccc(CC(=O)SCON=O)cc1 | 5 ± 4 |
| Nc1ccc(CC(=O)S/C=[N+](/[O-])O)cc1 | 59 ± 4 |
| Nc1ccc(CC(=O)S(=O)CN=O)cc1 | 88 ± 4 |
| Nc1ccc(CC2([N+](=O)[O-])OCS2)cc1 | 102 ± 4 |

| isomer | energy |
|---|---|
| COC(=O)CC(=O)SCCF | 0 |
| CO/C(O)=C/C(=O)SCCF | 31 ± 3 |
| CO/C(O)=C\C(=O)SCCF | 86 ± 3 |

| isomer | energy |
|---|---|
| CCC1=CC(=O)CCCC1 | 0 |
| CC[C@@]12C=C(O)CC[C@@H]1C2 | 59 ± 2 |
| C=CC/C(=C\C(=C)O)CC | 122 ± 2 |

| isomer | energy |
|---|---|
| N=C1CC(C(=O)O)C1 | 0 |
| N[C@]12C[C@H](C1)C(=O)O2 | 12 ± 2 |
| C=CC(=O)OC(=C)N | 35 ± 2 |
| [NH2+]=C1CC(=C([O-])O)C1 | 316 ± 2 |

| isomer | energy |
|---|---|
| C=C(O)CC(=C)C#[N+][O-] | 0 |
| CC(=O)CC1=CC/1=N/O | 69 ± 3 |
| C=C(O)/C=C1\C\C1=N\O | 84 ± 3 |
| C=C1C[C@@]2(C[C@@H]2N=O)O1 | 113 ± 3 |
| C=C(O)O/N=C1/CC1=C | 124 ± 3 |
| CC(=O)CC1=C(N=O)C1 | 145 ± 3 |
| O[C@@]12CON=C3C[C@]31C2 | 161 ± 3 |
| C=C(O)CC1=C(N=O)C1 | 181 ± 3 |